Calculated barriers (gas phase, electronic energies; ±0.6 kcal/mol)

product, barrier (kcal/mol)

CN=C=CSC(C)O
C/N=C\C=S.CC=O	44.1  (loss of acetaldehyde)
CC=O.CN=C=CS	50.8  (loss of acetaldehyde)
C/N=C\C=S.C=CO	51.9
C.CN=C=CSC=O	93.5  (loss of methane)